Calculated reaction energies (gas phase, no zero-point energy; relative to separate molecules; machine-learned potential, ±0.03 eV)

C1=C(c2ccccc2)CC1.O=[O+][O-]

| product | reaction energy (eV) | kind |
|---|---|---|
| c1ccc([C@]23CC[C@H]2OOO3)cc1 | -2.69 | [3+2] cycloaddition |
| C1=C[C@H]2OOO[C@@]2(C2=CCC2)C=C1 | -0.86 | [3+2] cycloaddition |
| C1=C[C@H]2OOO[C@H]2C(C2=CCC2)=C1 | -1.07 | cycloaddition |
| C1=C[C@H]2OOO[C@H]2C=C1C1=CCC1 | -1.01 | cycloaddition |
| OOOc1cccc(C2=CCC2)c1 | -1.95 | addition |

C1=C(c2ccccc2)CC1.S

| product | reaction energy (eV) | kind |
|---|---|---|
| SC1C=CC=CC1=C1CCC1 | 0.38 | addition |
| SC1(c2ccccc2)CCC1 | -0.88 | addition |
| S[C@H]1CC[C@@H]1c1ccccc1 | -0.93 | addition |
| S[C@@H]1C=C[C@@H](C2=CCC2)C=C1 | 0.86 | addition |
| SC1C=C(C2=CCC2)C=CC1 | 0.58 | addition |
| SC1CC=CC=C1C1=CCC1 | 0.46 | addition |
| SC1C=CC(C2=CCC2)=CC1 | 0.59 | addition |
| S[C@H]1C=CC=C[C@@H]1C1=CCC1 | 0.76 | addition |

C#CC1=CCC1.CBC

| product | reaction energy (eV) | kind |
|---|---|---|
| C#CC1(B(C)C)CCC1 | -1.47 | addition |
| CB(C)C=C=C1CCC1 | -1.76 | addition |
| C=C=C1CCC1B(C)C | -1.53 | addition |

O=NC12COC=C(O1)C2=O

| product | reaction energy (eV) | kind |
|---|---|---|
| C=C(N=O)OC(=C=O)C=O | -1.98 |  |